Computed reactions, easiest found (gas phase, electronic energies; relative to separate molecules; from a machine-learned potential, ±0.03 eV)

Reactions of CS.N#C/C=C/C(F)F

| product | barrier (eV) | reaction energy (eV) | kind |
|---|---|---|---|
| CSC(=N)/C=C/C(F)F | 2.20 | -0.54 | addition |